Computed reactions, easiest found (gas phase, electronic energies; products apart; closed-shell steps only; ±0.7 kcal/mol)

# CCN(C)[C@@H]1CC[C@H](C)O1
- CCN(C)[C]CCC(C)O: barrier 51.4 kcal/mol, ΔE = 38.6 kcal/mol
- C=C.CN[C@@H]1CC[C@H](C)O1: barrier 71.7 kcal/mol, ΔE = 21.0 kcal/mol

# C=C(CO)/C(Cl)=C(/C)Br
- C=C=C(Cl)C(C)Br.C=O: barrier 57.5 kcal/mol, ΔE = 31.9 kcal/mol
- C=C/C(Cl)=C(/C)Br.C=O: barrier 88.6 kcal/mol, ΔE = 16.4 kcal/mol